Easiest reactions found, calculated (gas phase, electronic energies; reactants and products apart; closed-shell steps only; machine-learned potential)

**C=N[Si]1(CC)CO1**
  C=O.C=[N+]=[Si-]CC   barrier 49 ± 1 kcal/mol, energy change 48 ± 1 kcal/mol
  C/N=[Si]1/CO1.C=C   barrier 59 ± 1 kcal/mol, energy change 57 ± 1 kcal/mol
  C#N.CC[SiH]1CO1   barrier 61 ± 1 kcal/mol, energy change 25 ± 1 kcal/mol
  CC/[Si](C=O)=N/C   barrier 62 ± 1 kcal/mol, energy change 29 ± 1 kcal/mol
  [CH]O[SiH](CC)N=C   barrier 66 ± 1 kcal/mol, energy change 39 ± 1 kcal/mol
  CC[Si]1(CO)C=N1   barrier 68 ± 1 kcal/mol, energy change 29 ± 1 kcal/mol
  C=N/[Si](=C/C)CO   barrier 69 ± 1 kcal/mol, energy change 41 ± 1 kcal/mol
**C[C@H](Cl)S[C@H](O)[C@@H](C)O**
  CC(O)C=O.CC(S)Cl   barrier 53 ± 1 kcal/mol, energy change 16 ± 1 kcal/mol
  C.C[C@H](Cl)S[C@H](O)C=O   barrier 97 ± 2 kcal/mol, energy change 15 ± 1 kcal/mol
**C[C@@H]1SONN1[C@@H](C)N**
  C[C@H](S)N(N=O)[C@@H](C)N   barrier 42 ± 2 kcal/mol, energy change -15 ± 1 kcal/mol
**C=NC(=O)Cl.CC(O)C(Cl)Cl**
  O/C(Cl)=N\CCC(O)C(Cl)Cl   barrier 48 ± 1 kcal/mol, energy change -16 ± 1 kcal/mol
  CC(O)(C/N=C(\O)Cl)C(Cl)Cl   barrier 51 ± 1 kcal/mol, energy change -18 ± 1 kcal/mol
  CC(O)C(Cl)(Cl)C/N=C(\O)Cl   barrier 52 ± 1 kcal/mol, energy change -13 ± 1 kcal/mol
  C/N=C(/Cl)OCC(O)C(Cl)Cl   barrier 71 ± 1 kcal/mol, energy change 1 ± 1 kcal/mol
  C=N[C@@](O)(Cl)C(Cl)(Cl)[C@H](C)O   barrier 78 ± 1 kcal/mol, energy change -3 ± 1 kcal/mol